Easiest reactions found, calculated (gas phase, electronic energies; products apart; from a machine-learned potential)

COCC(S)S

| product | barrier (kcal/mol) | reaction energy (kcal/mol) | kind |
|---|---|---|---|
| COCC=S.S | 44.6 ± 0.4 | 20.6 ± 0.4 | loss of hydrogen sulfide |
| CO.S=CCS | 50.6 ± 0.5 | 14.1 ± 0.4 | loss of methanol |
| CO.SC1CS1 | 56.7 ± 0.4 | 14.4 ± 0.4 | loss of methanol |
| C=C(S)S.CO | 66.2 ± 0.4 | 14.2 ± 0.4 | loss of methanol |
| CO/C=C/S.S | 68.1 ± 2.0 | 18.0 ± 0.4 | loss of hydrogen sulfide |
| COC.S=CS | 76.5 ± 0.4 | 18.3 ± 0.4 |  |
| COCC(=S)S.[H][H] | 80.0 ± 0.4 | 25.3 ± 0.4 | loss of hydrogen |

NCC#CC1=NCOC1O

| product | barrier (kcal/mol) | reaction energy (kcal/mol) | kind |
|---|---|---|---|
| NCC#C/C(C=O)=N/CO | 46.8 ± 0.7 | 14.8 ± 0.7 |  |
| NCC=C=C=NCOC=O | 48.8 ± 0.7 | 8.0 ± 0.7 |  |
| C=NC(C#CCN)C(=O)O | 60.1 ± 0.7 | -2.3 ± 0.7 |  |
| NC=C=C=C1NCOC1O | 62.6 ± 0.7 | 12.7 ± 0.7 | [1,5] hydrogen shift |
| NCC#C[C@@]12NCO[C@@H]1O2 | 75.1 ± 0.7 | 22.9 ± 0.7 |  |
| C#CC1=NCOC1O.C=N | 76.5 ± 0.7 | 25.8 ± 0.7 |  |

C/N=C1/C=CC1N

| product | barrier (kcal/mol) | reaction energy (kcal/mol) | kind |
|---|---|---|---|
| CN=C=C/C=C/N | 25.2 ± 0.5 | -3.7 ± 0.5 | ring opening |
| C=C/C(C=N)=N/C | 61.4 ± 2.1 | -7.5 ± 0.5 |  |
| CNC1=C[C@@H]2N[C@H]12 | 79.6 ± 0.6 | 29.1 ± 0.5 |  |
| C/N=C1/C[C@@H]2N[C@H]12 | 82.4 ± 0.5 | 13.8 ± 0.5 |  |